Lowest calculated barriers found (gas phase, no zero-point energy; reactants and products apart; closed-shell steps only)

Start: N=C1C=CC1=O

| product | reaction energy (kJ/mol) | barrier (kJ/mol) |
|---|---|---|
| N=C=CC=C=O | 36 ± 2 | 143 ± 2 |
| N#C/C=C\C=O | -72 ± 2 | 323 ± 2 |
| NC1=C=CC1=O | 178 ± 2 | 344 ± 2 |
| N=C1C=C=C1O | 267 ± 2 | 388 ± 2 |


Start: CC[C@H](F)[C@H](N)ONC

| product | reaction energy (kJ/mol) | barrier (kJ/mol) |
|---|---|---|
| CCC(F)C=N.CNO | 83 ± 3 | 226 ± 3 |
| C=N.CC[C@H](F)[C@H](N)O | -75 ± 3 | 251 ± 3 |
| C/C=C\C(N)ONC.F | 74 ± 3 | 278 ± 3 |


Start: CCC(=S)C(C)=S

| product | reaction energy (kJ/mol) | barrier (kJ/mol) |
|---|---|---|
| C=C1SC1(S)CC | 50 ± 2 | 181 ± 2 |
| C/C(S)=C1\SC1C | 35 ± 2 | 196 ± 9 |
| C=C.CC(S)=C=S | 156 ± 2 | 238 ± 2 |
| C=C(S)C(=S)CC | 9 ± 2 | 246 ± 2 |
| C/C=C(\S)C(C)=S | -8 ± 2 | 254 ± 9 |


Start: C=C(Cl)CC=O.FSC1=CC1Br

| product | reaction energy (kJ/mol) | barrier (kJ/mol) |
|---|---|---|
| C=C(Cl)C[C@H](O)[C@H]1C(Br)=C1SF | -55 ± 4 | 113 ± 4 |


Start: CCC(CO)N=O

| product | reaction energy (kJ/mol) | barrier (kJ/mol) |
|---|---|---|
| C=O.CC/C=N/O | 20 ± 2 | 132 ± 2 |
| CC/C(CO)=N/O | -71 ± 2 | 223 ± 2 |
| C[N+]1([O-])CC1CO | 100 ± 2 | 294 ± 2 |


Start: CCC(C)(F)OC(F)=C(C)C

| product | reaction energy (kJ/mol) | barrier (kJ/mol) |
|---|---|---|
| C/C=C(\C)F.CC(C)C(=O)F | 2 ± 3 | 176 ± 3 |
| C=C(F)CC.CC(C)C(=O)F | 5 ± 3 | 176 ± 3 |
| C=C(F)CC.CC(C)=C(O)F | 102 ± 3 | 283 ± 3 |


Start: CC(C)C/N=C(\Cl)CN

| product | reaction energy (kJ/mol) | barrier (kJ/mol) |
|---|---|---|
| CC(C)C/N=C1/CN1.Cl | 178 ± 3 | 211 ± 3 |
| C=CC.C=NC(Cl)CN | 141 ± 3 | 257 ± 3 |
| CC(C)CN/C(Cl)=C/N | 36 ± 3 | 291 ± 3 |
| C[C@H]1CN[C@@](Cl)(CN)C1 | -44 ± 3 | 402 ± 3 |


Start: C/C=C(\CC)C(CBr)OC

| product | reaction energy (kJ/mol) | barrier (kJ/mol) |
|---|---|---|
| C=O.CCC(=CCBr)CC | 44 ± 3 | 217 ± 3 |
| C.C=CC(=C)C(CBr)OC | 81 ± 3 | 347 ± 3 |


Start: O=NC(Br)=C=C1OCS1

| product | reaction energy (kJ/mol) | barrier (kJ/mol) |
|---|---|---|
| Brc1noc2c1SCO2 | -251 ± 3 | 116 ± 9 |
| Br/C1=N/OSCOC#C1 | 38 ± 3 | 162 ± 3 |
| C=O.O=NC(Br)=C=C=S | 57 ± 9 | 181 ± 3 |
| C=S.O=C=C=C(Br)N=O | 50 ± 3 | 195 ± 3 |
| O=NC(Br)=C=C=[O+]C[S-] | 138 ± 9 | 199 ± 9 |


Start: NC(=S)[C@H]1CO[C@H]1N=O

| product | reaction energy (kJ/mol) | barrier (kJ/mol) |
|---|---|---|
| N=C1SN(O)[C@@H]2OC[C@H]12 | -20 ± 3 | 164 ± 3 |
| N=C(S)[C@H]1CO[C@H]1N=O | 49 ± 3 | 172 ± 3 |
| NC1=CCS1.O=CN=O | 98 ± 9 | 180 ± 9 |
| N[C@]1(S)ON=C2OC[C@@H]21 | 23 ± 3 | 259 ± 3 |
| C=O.NC(=S)/C=C\N=O | 29 ± 3 | 280 ± 9 |


Start: FCC#CC1(Cl)CO1

| product | reaction energy (kJ/mol) | barrier (kJ/mol) |
|---|---|---|
| O=C(C#CCF)CCl | -103 ± 2 | 201 ± 2 |
| O=CC(Cl)C#CCF | -84 ± 2 | 210 ± 9 |
| FCC(Cl)=C=C1CO1 | 29 ± 2 | 225 ± 2 |
| FCC1=C=C(Cl)CO1 | 17 ± 2 | 247 ± 2 |
| Cl.FC=C=C=C1CO1 | 138 ± 2 | 248 ± 2 |
| OCC(Cl)=C=C=CF | -21 ± 2 | 271 ± 2 |


Start: C=C(N)C1(F)C=C(C)N(C)C1

| product | reaction energy (kJ/mol) | barrier (kJ/mol) |
|---|---|---|
| CN1C[C@]2(F)C[C@@]1(C)CC2=N | -25 ± 3 | 263 ± 3 |
| C[C@H]1[C@@H]2CC(=N)[C@]2(F)CN1C | 41 ± 3 | 326 ± 9 |
| C=C=N.CC1C=C(F)CN1C | 175 ± 3 | 343 ± 3 |